[1,3] hydrogen shift, calculated (gas phase, no zero-point energy; closed-shell steps only; ±0.6 kcal/mol)

barrier, reaction energy in kcal/mol
- CCC1(F)NCN=C1N → CCC1(F)NCNC1=N: 56, 4
- C/C=N/[C@@H](C)[C@H](N)C=O → C=CN[C@@H](C)[C@H](N)C=O: 69, 6
- CC(=N)C[SiH](C)CF → C/C(N)=C/[SiH](C)CF: 59, 1
- C=C(CN)NC(N)S → C=C(CN)[N-]C([NH3+])S: 52, 40
- O=C=C=C1CCC=N1 → O=C=CC1=CCC=N1: 66, -15
- O=C1CCC(O)N=C1F → OC1=CCC(O)N=C1F: 73, 6
- S=C1CN2NC2(S)CN1 → SC1=NCC2(S)NN2C1: 41, 12
- C=C(O)CC(C)(F)CC → CCC(C)(F)CC(C)=O: 59, -10
- CCC(CC)/C(S)=N/O → CCC(CC)=C(S)NO: 75, 20
- C=C(N)C(Br)C(=C)CC → [CH-]=C([NH3+])C(Br)C(=C)CC: 76, 71